C=C(C)c1ccc[nH]1 with 7 partners: lowest computed barriers found (gas phase, electronic energies; relative to separate molecules; ±3 kJ/mol)

| partner | products | barrier (kJ/mol) | reaction energy (kJ/mol) |
|---|---|---|---|
| ozone | C=C(C)C1=C[C@@H]2OOO[C@@H]2N1 | 8 | -169 |
| borane | BC1CC=C(C(=C)C)N1 | 15 | -29 |
| hydroxyborane | CC(CBO)c1ccc[nH]1 | 58 | -120 |
| methyl azide | CN1CC(C)(c2ccc[nH]2)N=N1 | 85 | -110 |
| formonitrile oxide | C=C(C)c1cccn1/C=N\O | 108 | -114 |
| hydrogen cyanide | C=C(CC=N)c1ccc[nH]1 | 136 | -31 |
| ethanol | CCOC(C)(C)c1ccc[nH]1 | 208 | -69 |